Calculated reactions (gas phase, electronic energies)

{"reactant": "C/N=C1\\C=CCOC1=O", "reactions_kcal_mol": [{"product": "C=CC=C=NC.O=C=O", "barrier": 53.3, "error": 0.6, "type": "retro-[4+2] cycloaddition"}, {"product": "C/N=C(C=O)\\C=C/C=O", "barrier": 74.8, "error": 0.7}, {"product": "CNc1cccoc1=O", "barrier": 75.1, "error": 0.6, "type": "[1,5] hydrogen shift"}]}

{"reactant": "OC[C@]1(O)CS[C@@H]1S", "reactions_kcal_mol": [{"product": "OCC(O)(C=S)CS", "barrier": 43.1, "error": 0.6}, {"product": "C=C(O)CO.S=CS", "barrier": 62.2, "error": 2.1, "type": "retro-[2+2] cycloaddition"}, {"product": "O.O/C=C1\\CSC1S", "barrier": 80.8, "error": 0.6, "type": "loss of water"}]}